Easiest reactions found, calculated (electronic energies, gas phase; reactants and products apart; closed-shell steps only)

reaction, barrier, reaction energy (kcal/mol)
F[B-](F)(F)[OH+]Cc1ccc(Cl)cc1>>F.FB(F)OCc1ccc(Cl)cc1  30.2 ± 0.9  +15.1 ± 0.9
F[B-](F)(F)[OH+]Cc1ccc(Cl)cc1>>F[B-](F)(F)[OH+]CC1=CCC(Cl)=C=C1  113.1 ± 0.9  +75.3 ± 1.0
CC1=NO[C@](C)(F)[C@@H]2CN12>>C/C(F)=C/C/N=C(/C)N=O  53.5 ± 0.7  +21.1 ± 2.1
CC1=NO[C@](C)(F)[C@@H]2CN12>>C=C1ON=C(C)N2CC12.F  54.1 ± 0.7  +22.3 ± 0.7
CC1=NO[C@](C)(F)[C@@H]2CN12>>C[C@]12C[C@@H]3N1N2O[C@]3(C)F  65.6 ± 2.1  +26.6 ± 0.7
CC1=NO[C@](C)(F)[C@@H]2CN12>>C=C(F)C1CN1/C(C)=N\O  77.5 ± 0.7  +18.2 ± 0.7
CC1=NO[C@](C)(F)[C@@H]2CN12>>C=C(F)[C@@H]1CN1[C@H](C)N=O  83.7 ± 0.7  +38.9 ± 0.7
CSC1([SiH3])COO1>>C=O.CSC(=O)[SiH3]  23.4 ± 2.1  -62.3 ± 0.5
BrSC1C=C1.N=C1OCC1Br>>BrS[C@H]1C[C@H]1NC1=C(Br)CO1  34.6 ± 0.8  -27.9 ± 0.8
BrSC1C=C1.N=C1OCC1Br>>BrSC1=C[C@H]1N[C@H]1OC[C@@H]1Br  39.1 ± 0.8  -11.8 ± 0.8
BrSC1C=C1.N=C1OCC1Br>>N=C1[C@H]2[C@@H](OC[C@@H]1Br)[C@@H]2SBr  52.0 ± 0.8  -57.5 ± 0.8